Calculated start, saddle point and product (gas phase, electronic energies; ±0.5 kcal/mol)

C[C@@H]1COC[C@@H](O)C1 → C=C(C)CC(O)CO

Start (Å)
C -2.135 0.079 -1.000
C -0.772 0.439 -0.434
C 0.322 0.191 -1.456
O 1.599 0.639 -1.021
C 1.796 0.602 0.385
C 1.050 -0.549 1.023
O 1.447 -0.577 2.385
C -0.458 -0.352 0.846
H -2.151 -0.963 -1.325
H -2.914 0.205 -0.249
H -2.387 0.704 -1.857
H -0.759 1.506 -0.199
H 0.114 0.722 -2.385
H 0.364 -0.882 -1.689
H 1.469 1.540 0.849
H 2.865 0.495 0.551
H 1.365 -1.472 0.525
H 0.927 -1.245 2.839
H -0.834 0.188 1.718
H -0.961 -1.321 0.814

Saddle point (Å), 79 kcal/mol above the start
C -2.257 0.259 -1.018
C -0.822 0.068 -0.606
C 0.205 -0.129 -1.560
O 1.235 1.276 -0.690
C 1.744 0.724 0.519
C 0.988 -0.525 1.014
O 1.322 -0.631 2.392
C -0.526 -0.463 0.788
H -2.794 -0.692 -1.062
H -2.781 0.896 -0.306
H -2.325 0.725 -2.001
H -0.058 1.178 -0.529
H 0.051 0.265 -2.557
H 1.020 -0.836 -1.477
H 1.674 1.484 1.301
H 2.798 0.469 0.404
H 1.382 -1.402 0.490
H 1.014 -1.480 2.713
H -0.952 0.215 1.534
H -0.971 -1.450 0.970

Product (Å), +7 kcal/mol from the start
C -2.397 0.030 -0.856
C -0.918 -0.206 -0.770
C -0.164 -0.291 -1.870
O 1.871 1.519 -0.376
C 1.770 0.914 0.896
C 1.090 -0.447 0.891
O 1.333 -0.948 2.203
C -0.413 -0.384 0.640
H -2.944 -0.777 -0.364
H -2.671 0.954 -0.342
H -2.731 0.097 -1.889
H 0.989 1.601 -0.748
H -0.617 -0.184 -2.847
H 0.902 -0.458 -1.835
H 1.244 1.558 1.608
H 2.788 0.779 1.256
H 1.577 -1.088 0.149
H 0.928 -1.813 2.279
H -0.829 0.407 1.273
H -0.859 -1.311 1.019

Bond lengths, start to saddle to product (Å; atoms in order): C2-H12 1.09, 1.35, 2.63; C3-O4 1.42, 1.95, 3.11; O4-H12 2.64, 1.31, 0.96